Calculated reactions, lowest barriers found (gas phase, no zero-point energy; reactants and products apart; from a machine-learned potential, ±0.9 kcal/mol)

reaction, barrier, reaction energy (kcal/mol)
CC#CC1CS1.Nc1ccccc1 >> CC1=C([C@@H]2CS2)[C@]2(N)C=C[C@H]1C=C2  37.7  -1.3
Nc1ccccc1.O=C(O)C1CS1 >> N=C1C=CC=CC1.O=C(O)C1CS1  34.1  27.6
Nc1ccccc1.O=C(O)C1CS1 >> N[C@@]1(OC(=O)[C@@H]2CS2)C=CC=CC1  37.4  17.1
Nc1ccccc1.O=C(O)C1CS1 >> NC1=CC[C@@H](OC(=O)[C@H]2CS2)C=C1  51.3  18.5
Nc1ccccc1.O=C(O)C1CS1 >> NC1=CC[C@@H](OC(=O)[C@@H]2CS2)C=C1  53.5  18.5
CC(=O)C1CS1.Nc1ccccc1 >> C[C@@](O)(Nc1ccccc1)[C@H]1CS1  34.9  -10.0
CC(=O)C1CS1.Nc1ccccc1 >> C[C@@]1([C@@H]2CS2)O[C@@H]2C=C[C@H]1C(N)=C2  42.1  24.1
CC(=O)C1CS1.Nc1ccccc1 >> C=C(O)C1CS1.N=C1C=CCC=C1  56.4  34.4
CC(=O)C1CS1.Nc1ccccc1 >> C=C(O[C@@H]1C=CC=C[C@H]1N)[C@H]1CS1  67.9  33.6
CC(=O)C1CS1.Nc1ccccc1 >> CC(=O)[C@@H]1S[C@H]1C1(N)C=CCC=C1  69.0  10.8
B.Nc1ccc(C2CS2)cc1 >> B[C@@H]1C=C(N)CC=C1[C@H]1CS1  39.5  1.3
B.Nc1ccc(C2CS2)cc1 >> [BH2-]1[NH2+][C@]12C=C[C@@H]([C@@H]1CS1)C=C2  40.9  -8.4
B.Fc1ccc(C2CS2)cc1 >> B[C@@H]1C=C(F)C=C[C@H]1[C@@H]1CS1  13.5  -1.2
B.Fc1ccc(C2CS2)cc1 >> B[C@@H]1C=C([C@H]2CS2)CC=C1F  38.8  -1.4
B.Fc1ccc(C2CS2)cc1 >> Fc1ccc(C[S+]2[BH2-]C2)cc1  39.4  -39.0
B.Fc1ccc(C2CS2)cc1 >> B[C@]1([C@@H]2CS2)C=C[C@@H](F)C=C1  39.9  2.0
FB(F)F.SC1CS1 >> F[B-](F)(F)SCC=[SH+]  26.4  25.2
FB(F)F.SC1CS1 >> F.FB(F)SC1CS1  31.3  18.3
FB(F)F.SC1CS1 >> FCC(S)SB(F)F  41.5  10.4